Computed barriers for different R in [R]C1C=CCC1 with phosphine (addition) (electronic energies, gas phase; relative to separate molecules; lowest routes found; machine-learned potential)

R = dimethylamino: CN(C)C1C=CCC1.P → CN(C)[C@@H]1CC[C@H](P)C1

R,barrier / kJ/mol,reaction energy / kJ/mol
methyl,187 ± 2,-95 ± 2
cyanomethyl,189 ± 3,-94 ± 3
4-methoxyphenyl,189 ± 4,-94 ± 4
allyl,190 ± 3,-95 ± 3
phenyl,190 ± 4,-93 ± 4
formyl,191 ± 2,-96 ± 2
dimethylamino,193 ± 3,-97 ± 3
hydroxy,196 ± 2,-90 ± 2
carbamoyl,197 ± 3,-95 ± 3
propargyl,202 ± 3,-95 ± 3
benzyl,204 ± 9,-96 ± 4